Computed activation energies (gas phase, no zero-point energy; relative to separate molecules; closed-shell steps only; ±0.8 kcal/mol)

reaction, barrier (kcal/mol)
BrC#CC1=CB1.CC(O)(Cl)CO>>CC(O)(Cl)COC(Br)=C=C1BC1  63.2
BrC#CC1=CB1.CC(O)(Cl)CO>>B=CC#C[C@@H](Br)OC[C@](C)(O)Cl  63.4